Computed reactions, easiest found (gas phase, no zero-point energy; products apart)

**C/C(=C/N)C(C)(F)S**
- C/C(S)=C(\C)C=N.F: Ea = 29.4 ± 0.6 kcal/mol, ΔE +10.1 ± 0.6 kcal/mol  (loss of hydrogen fluoride)
- C/C(F)=C(/C)C=N.S: Ea = 33.8 ± 0.6 kcal/mol, ΔE +16.1 ± 0.6 kcal/mol  (loss of hydrogen sulfide)
- C/C(F)=C(\C)C=N.S: Ea = 35.9 ± 0.6 kcal/mol, ΔE +17.8 ± 0.6 kcal/mol  (loss of hydrogen sulfide)
- C[C@@H](C=N)[C@](C)(F)S: Ea = 38.5 ± 0.6 kcal/mol, ΔE +0.6 ± 0.6 kcal/mol
- C=C(S)/C(C)=C\N.F: Ea = 58.4 ± 0.6 kcal/mol, ΔE +13.6 ± 0.6 kcal/mol  (loss of hydrogen fluoride)

---

**OC(=C=S)C1(S)CC1**
- OC(C(=S)S)=C1CC1: Ea = 34.5 ± 0.6 kcal/mol, ΔE -11.1 ± 0.6 kcal/mol  ([1,3] shift of a group)
- OC1=C(S)CCC1=S: Ea = 39.2 ± 0.6 kcal/mol, ΔE -51.8 ± 0.6 kcal/mol  ([1,3] shift of a group)
- OC1=[C-][SH+]SC12CC2: Ea = 45.3 ± 0.6 kcal/mol, ΔE +29.4 ± 0.6 kcal/mol
- OC(C#[S+])C1([S-])CC1: Ea = 49.8 ± 0.7 kcal/mol, ΔE +39.8 ± 2.1 kcal/mol  ([1,3] hydrogen shift)
- CCC(=S)C(O)=C=S: Ea = 58.7 ± 0.6 kcal/mol, ΔE -21.4 ± 0.6 kcal/mol

---

**C[C@@H](F)C[C@@H](C)Br**
- Br.C/C=C/C(C)F: Ea = 53.6 ± 0.5 kcal/mol, ΔE +23.0 ± 0.6 kcal/mol  (loss of hydrogen bromide)
- Br.C=CCC(C)F: Ea = 55.0 ± 0.5 kcal/mol, ΔE +24.2 ± 0.5 kcal/mol  (loss of hydrogen bromide)
- C=CCC(C)Br.F: Ea = 59.7 ± 0.5 kcal/mol, ΔE +17.8 ± 0.5 kcal/mol  (loss of hydrogen fluoride)
- C/C=C/C(C)Br.F: Ea = 60.5 ± 0.5 kcal/mol, ΔE +15.6 ± 0.5 kcal/mol  (loss of hydrogen fluoride)
- CC(F)CCCBr: Ea = 71.2 ± 0.5 kcal/mol, ΔE +3.1 ± 0.5 kcal/mol
- C[C@@H](F)[C@@H](C)CBr: Ea = 76.6 ± 0.6 kcal/mol, ΔE +3.1 ± 0.5 kcal/mol

---

**C#C[C@@H]1CC[C@H](C)P1C**
- C=C=CCCC(C)P=C: Ea = 41.8 ± 0.6 kcal/mol, ΔE +22.9 ± 0.6 kcal/mol
- C[C@H]1CC[C@H]2C3=CP312C: Ea = 42.8 ± 0.6 kcal/mol, ΔE +36.2 ± 0.6 kcal/mol
- C=C1C[C@H]2CC[C@@H]1P2C: Ea = 83.5 ± 2.1 kcal/mol, ΔE -24.4 ± 0.6 kcal/mol